Easiest reactions found, calculated (gas phase, electronic energies; products apart; closed-shell steps only; machine-learned potential)

OCC1C[C+]1C1CC1
- [CH2+]/C(=C\CO)C1CC1: activation energy 5.5 ± 0.3 kcal/mol, ΔE = -1.9 ± 0.3 kcal/mol
- [OH2+]CC1C=C1C1CC1: activation energy 23.4 ± 0.3 kcal/mol, ΔE = 20.8 ± 0.3 kcal/mol
- C1CC1[C@@H]1C[C@@]12C[OH+]2: activation energy 39.6 ± 0.3 kcal/mol, ΔE = 20.5 ± 0.3 kcal/mol
- [CH2+]/C=C/[C@@H]1C[C@@H]1CO: activation energy 42.9 ± 0.3 kcal/mol, ΔE = -21.6 ± 0.3 kcal/mol

CCC1=C(S)OCC1S
- CC[C@@H]1[C@@H]2CO[C@@]1(S)S2: activation energy 43.2 ± 0.7 kcal/mol, ΔE = 11.9 ± 0.7 kcal/mol
- CCC(=C=S)C(S)CO: activation energy 45.4 ± 0.6 kcal/mol, ΔE = 15.7 ± 0.6 kcal/mol
- CCc1ccoc1S.S: activation energy 48.0 ± 0.7 kcal/mol, ΔE = 4.5 ± 0.6 kcal/mol
- CCC1=CCOC1=S.S: activation energy 50.3 ± 0.6 kcal/mol, ΔE = 1.6 ± 0.6 kcal/mol
- CC/C(=C/CS)C(=O)S: activation energy 52.4 ± 0.6 kcal/mol, ΔE = -5.9 ± 0.6 kcal/mol
- CC[C@@]1(C(=O)S)C[C@@H]1S: activation energy 52.5 ± 2.1 kcal/mol, ΔE = 0.2 ± 0.6 kcal/mol
- C.C=C1C(=S)OCC1S: activation energy 63.3 ± 0.7 kcal/mol, ΔE = 9.8 ± 0.6 kcal/mol
- CC/C(C(=O)S)=C(/C)S: activation energy 65.7 ± 0.6 kcal/mol, ΔE = -10.2 ± 0.6 kcal/mol
- CC/C(C=S)=C(\S)OC: activation energy 80.9 ± 0.6 kcal/mol, ΔE = 15.1 ± 0.6 kcal/mol

CN[C@@H]1CCOC[C@H]1C
- CNC(CC=O)C(C)C: activation energy 92.7 ± 2.1 kcal/mol, ΔE = 2.2 ± 0.6 kcal/mol

C=NC(C)CS
- CC1CSCN1: activation energy 38.2 ± 0.4 kcal/mol, ΔE = -14.3 ± 0.4 kcal/mol
- C/C=N/C.C=S: activation energy 44.8 ± 0.4 kcal/mol, ΔE = 26.0 ± 0.4 kcal/mol
- C=NC(S)CC: activation energy 91.4 ± 0.4 kcal/mol, ΔE = 1.8 ± 0.4 kcal/mol

CC1=CCCOC1(C)N
- CC(=N)/C(C)=C\CCO: activation energy 55.7 ± 0.6 kcal/mol, ΔE = 9.7 ± 0.7 kcal/mol
- C=C/C=C(/C)C(C)(N)O: activation energy 73.4 ± 0.7 kcal/mol, ΔE = 13.1 ± 0.6 kcal/mol
- C[C@@]12CCCO[C@]1(C)N2: activation energy 76.3 ± 0.6 kcal/mol, ΔE = 14.4 ± 0.6 kcal/mol
- C/C=C/CCOC(C)=N: activation energy 96.2 ± 0.6 kcal/mol, ΔE = 8.3 ± 0.6 kcal/mol

ClC1N=NC[SiH2]O1
- C1=NN=C[SiH2]O1.Cl: activation energy 33.8 ± 0.5 kcal/mol, ΔE = 7.0 ± 0.5 kcal/mol
- O=C/N=N\C[SiH2]Cl: activation energy 35.3 ± 0.5 kcal/mol, ΔE = 0.9 ± 0.5 kcal/mol
- C=N/[N+](=C/Cl)[SiH2][O-]: activation energy 51.8 ± 0.5 kcal/mol, ΔE = 15.5 ± 0.5 kcal/mol
- C=N/[N+](=C\Cl)[SiH2][O-]: activation energy 53.9 ± 0.5 kcal/mol, ΔE = 11.6 ± 0.5 kcal/mol
- ClC1=NN=C[SiH2]O1.[H][H]: activation energy 60.3 ± 0.5 kcal/mol, ΔE = 26.4 ± 0.5 kcal/mol